Computed reactant, transition state and product (electronic energies, gas phase; machine-learned potential, ±3 kJ/mol)

N[C@H]1N=C[C@@](Cl)([SiH2]F)[C@@H]1O → Cl.NC1=NC=C([SiH2]F)C1O (loss of hydrogen chloride)

Reactant (Å):
N 0.75 0.79 2.43
C 0.61 0.94 1.01
N 1.77 0.52 0.19
C 1.31 -0.01 -0.88
C -0.20 -0.07 -1.00
Cl -0.72 1.36 -1.97
Si -0.94 -1.58 -1.83
F -0.22 -1.76 -3.24
C -0.55 0.10 0.48
O -1.83 0.61 0.70
H 1.07 -0.15 2.65
H 1.43 1.43 2.80
H 0.43 1.99 0.79
H 1.97 -0.34 -1.67
H -0.62 -2.76 -1.01
H -2.38 -1.41 -2.03
H -0.44 -0.90 0.94
H -1.89 0.81 1.64

Transition state (Å), 174 kJ/mol above it:
N 0.99 1.25 2.24
C 0.78 0.75 0.95
N 1.84 0.19 0.28
C 1.34 -0.56 -0.70
C -0.06 -0.71 -0.65
Cl -0.53 1.79 -1.41
Si -1.19 -1.33 -1.99
F -0.35 -1.30 -3.33
C -0.41 -0.32 0.72
O -1.72 0.06 0.93
H 1.97 1.29 2.47
H 0.54 2.14 2.39
H 0.28 1.50 0.12
H 1.99 -0.93 -1.48
H -1.51 -2.74 -1.70
H -2.40 -0.52 -2.11
H -0.08 -1.10 1.41
H -1.89 0.07 1.87

Product (Å), at -6 kJ/mol:
N 1.19 1.00 2.42
C 1.03 0.41 1.22
N 1.92 0.35 0.29
C 1.28 -0.32 -0.78
C -0.01 -0.67 -0.56
Cl -0.50 2.82 -1.68
Si -1.09 -1.58 -1.73
F -0.21 -1.97 -2.99
C -0.27 -0.30 0.88
O -1.36 0.56 1.18
H 1.98 1.61 2.52
H 0.34 1.27 2.90
H -0.26 1.61 -1.32
H 1.85 -0.50 -1.68
H -1.62 -2.81 -1.12
H -2.22 -0.76 -2.20
H -0.32 -1.21 1.49
H -2.17 0.05 1.17

Changing bonds at start, saddle and product (Å; atoms numbered as listed): C2–H13 1.09, 1.22, 3.09; C5–Cl6 1.81, 2.66, 3.70; Cl6–H13 3.06, 1.75, 1.28